Easiest reactions found, calculated (electronic energies, gas phase; reactants and products apart; closed-shell steps only; from a machine-learned potential)

Reactant: OB(O)C(Cl)Cl
Product: Cl.OB1OC1Cl
Reaction energy: +2.09 ± 0.02 eV
Barrier: 2.88 ± 0.02 eV

Reactant: OB(O)C(Cl)Cl
Product: ClCCl.O=BO
Reaction energy: +1.15 ± 0.02 eV
Barrier: 3.34 ± 0.02 eV

Reactant: OB(O)C(Cl)Cl
Product: OB1OC1(Cl)Cl.[H][H]
Reaction energy: +2.99 ± 0.02 eV
Barrier: 4.84 ± 0.02 eV

Reactant: CC(O)OCBr.F/C=C/CNS
Product: C[C@H](OCBr)O[C@@H](F)CCNS
Reaction energy: -1.02 ± 0.04 eV
Barrier: 2.44 ± 0.04 eV

Reactant: CC/C=C(/OS)N(Cl)CS
Product: CC/C=C(\[N-]CS)O[SH+]Cl
Reaction energy: +0.85 ± 0.09 eV
Barrier: 1.56 ± 0.09 eV

Reactant: CC/C=C(/OS)N(Cl)CS
Product: CCC(Cl)/C(=N\CS)OS
Reaction energy: -1.57 ± 0.03 eV
Barrier: 1.58 ± 0.09 eV

Reactant: CC/C=C(/OS)N(Cl)CS
Product: CC[C@H]1N(CS)[C@]1(Cl)OS
Reaction energy: -0.62 ± 0.03 eV
Barrier: 1.61 ± 0.09 eV

Reactant: CC/C=C(/OS)N(Cl)CS
Product: C/C=C/C(=N\CS)OS.Cl
Reaction energy: -0.99 ± 0.03 eV
Barrier: 1.61 ± 0.03 eV

Reactant: CC/C=C(/OS)N(Cl)CS
Product: CC/C=C(\[N-]C[SH+]Cl)OS
Reaction energy: +1.27 ± 0.09 eV
Barrier: 1.64 ± 0.09 eV

Reactant: CC/C=C(/OS)N(Cl)CS
Product: C/C=C\C(=N/CS)OS.Cl
Reaction energy: -0.89 ± 0.03 eV
Barrier: 1.77 ± 0.09 eV

Reactant: CC/C=C(/OS)N(Cl)CS
Product: CC/C=C(/OS)N(S)CCl
Reaction energy: -0.74 ± 0.03 eV
Barrier: 2.04 ± 0.03 eV

Reactant: ClCC1CS1.[CH2-][S+](C)C
Product: C[S+](C)CCC([S-])CCl
Reaction energy: -1.31 ± 0.03 eV
Barrier: 1.79 ± 0.03 eV